Lowest calculated barriers found (electronic energies, gas phase; relative to separate molecules; machine-learned potential)

From N#Cc1ccc(CN)cc1.O=[O+][O-]

| product | barrier (kJ/mol) | reaction energy (kJ/mol) |
|---|---|---|
| N#CC1=C[C@@H]2OOO[C@]2(CN)C=C1 | 57 ± 4 | -99 ± 4 |
| N#C[C@@]12C=CC(CN)=C[C@@H]1OOO2 | 77 ± 4 | -71 ± 4 |
| N#Cc1ccc(CNOOO)cc1 | 85 ± 9 | -69 ± 4 |
| N#Cc1ccc(CN)c(OOO)c1 | 149 ± 9 | -192 ± 4 |